Calculated reaction path (gas phase, no zero-point energy; from a machine-learned potential, ±0.6 kcal/mol)

CC/C(=N\C)C1CS1 → CCC(/C=C/S)=N\C

Reactant (Å):
C 1.79 -0.91 0.99
C 1.26 0.39 0.38
C -0.12 0.20 -0.19
N -1.22 0.40 0.41
C -1.19 0.90 1.77
C -0.16 -0.29 -1.60
C -1.43 -0.30 -2.35
S -0.29 1.01 -2.88
H 2.81 -0.79 1.34
H 1.78 -1.72 0.26
H 1.17 -1.22 1.84
H 1.93 0.71 -0.43
H 1.26 1.18 1.12
H -0.47 0.39 2.41
H -2.18 0.78 2.21
H -0.95 1.97 1.78
H 0.58 -1.04 -1.85
H -2.30 0.04 -1.81
H -1.58 -1.09 -3.07

Transition state (Å), 49.3 kcal/mol above it:
C 1.44 -1.40 0.95
C 1.31 0.10 0.66
C 0.04 0.41 -0.10
N -1.11 0.68 0.42
C -1.26 0.72 1.86
C 0.13 0.36 -1.55
C -0.98 0.51 -2.40
S -0.90 0.82 -4.15
H 2.36 -1.61 1.48
H 1.43 -1.97 0.03
H 0.61 -1.75 1.57
H 2.16 0.42 0.06
H 1.34 0.67 1.58
H -0.51 0.15 2.41
H -2.25 0.35 2.11
H -1.21 1.76 2.19
H 1.10 0.14 -2.00
H -1.92 0.76 -1.90
H -1.10 -0.53 -2.90

Product (Å), at 1.5 kcal/mol:
C 1.61 -1.19 1.09
C 1.31 0.27 0.76
C 0.03 0.40 -0.03
N -1.14 0.62 0.45
C -1.31 0.76 1.88
C 0.18 0.21 -1.49
C -0.87 0.14 -2.32
S -0.70 0.00 -4.05
H 2.54 -1.29 1.64
H 1.68 -1.78 0.18
H 0.81 -1.62 1.70
H 2.12 0.69 0.17
H 1.25 0.86 1.68
H -0.60 0.20 2.48
H -2.32 0.44 2.14
H -1.23 1.82 2.15
H 1.18 0.13 -1.88
H -1.88 0.21 -1.91
H -1.98 -0.27 -4.31

Bond lengths, start to saddle to product (Å; atoms in order): C6–S8 1.83, 2.84, 2.71; C7–H19 1.08, 1.16, 2.32; S8–H19 2.47, 1.84, 1.33


CCC(OC(=N)F)=C(C)C → CCC(=O)C(C)C.N#CF

Reactant (Å):
C -1.87 -1.67 0.06
C -1.15 -0.87 -1.03
C 0.11 -0.24 -0.55
O 1.12 -1.21 -0.36
C 1.43 -1.52 0.91
N 1.02 -1.11 2.01
F 2.36 -2.46 0.85
C 0.41 1.05 -0.36
C -0.60 2.14 -0.55
C 1.77 1.52 0.06
H -2.20 -1.02 0.87
H -2.75 -2.16 -0.36
H -1.23 -2.43 0.48
H -1.81 -0.10 -1.43
H -0.89 -1.53 -1.85
H 0.32 -0.39 1.88
H -0.58 2.81 0.31
H -0.36 2.74 -1.42
H -1.62 1.78 -0.66
H 2.07 2.37 -0.56
H 2.52 0.74 -0.04
H 1.76 1.86 1.09

Transition state (Å), 51.0 kcal/mol above it:
C -1.88 -1.57 -0.32
C -1.00 -0.80 -1.31
C 0.26 -0.35 -0.64
O 1.17 -1.25 -0.47
C 1.50 -1.52 1.16
N 1.08 -0.81 2.03
F 2.22 -2.59 1.01
C 0.38 0.87 0.06
C -0.75 1.87 0.01
C 1.76 1.50 0.18
H -2.20 -0.93 0.50
H -2.77 -1.95 -0.82
H -1.34 -2.42 0.09
H -1.53 0.04 -1.73
H -0.70 -1.47 -2.13
H 0.41 0.20 1.13
H -0.66 2.57 0.84
H -0.72 2.45 -0.92
H -1.73 1.40 0.08
H 1.87 2.27 -0.59
H 2.55 0.77 0.05
H 1.89 1.97 1.15

Product (Å), at 18.1 kcal/mol:
C -1.98 -1.18 0.22
C -1.15 -0.90 -1.03
C 0.20 -0.26 -0.75
O 1.20 -0.69 -1.27
C 2.04 -2.46 0.80
N 1.24 -2.27 1.61
F 2.93 -2.67 -0.07
C 0.24 0.92 0.20
C -0.64 2.06 -0.33
C 1.66 1.39 0.44
H -2.31 -0.26 0.70
H -2.88 -1.74 -0.05
H -1.42 -1.77 0.94
H -1.70 -0.23 -1.70
H -0.95 -1.81 -1.59
H -0.18 0.57 1.14
H -0.60 2.90 0.35
H -0.28 2.39 -1.30
H -1.68 1.76 -0.43
H 2.12 1.73 -0.49
H 2.28 0.59 0.84
H 1.67 2.22 1.15

Changing bonds at start, saddle and product (Å; atoms numbered as listed): O4–C5 1.34, 1.69, 2.85; N6–H16 1.01, 1.50, 3.21; C8–H16 2.67, 1.27, 1.09


BCC(C)(O)CO → C.O=C1C[BH2-][OH+]C1 (loss of methane)

Reactant (Å):
B -0.10 -0.05 -2.38
C -0.60 -0.57 -1.01
C -0.31 0.28 0.22
C -1.01 -0.26 1.45
O -0.79 1.59 -0.09
C 1.19 0.39 0.48
O 1.71 -0.90 0.76
H -0.55 -0.53 -3.38
H 0.76 0.76 -2.49
H -1.67 -0.79 -1.05
H -0.12 -1.55 -0.88
H -2.09 -0.29 1.28
H -0.81 0.37 2.32
H -0.66 -1.27 1.69
H -0.80 2.11 0.72
H 1.67 0.83 -0.40
H 1.35 1.07 1.33
H 2.66 -0.83 0.86

Transition state (Å), 84.7 kcal/mol above it:
B -0.05 -0.22 -2.43
C -0.67 -0.45 -1.02
C -0.19 0.54 -0.00
C -1.07 -0.05 1.62
O -0.60 1.81 -0.16
C 1.26 0.44 0.40
O 1.64 -0.92 0.58
H -0.51 -0.81 -3.36
H 0.89 0.49 -2.60
H -1.76 -0.40 -1.09
H -0.42 -1.48 -0.74
H -2.10 -0.36 1.43
H -0.97 0.57 2.51
H -0.41 -0.91 1.71
H -1.02 1.08 0.88
H 1.81 0.91 -0.42
H 1.42 1.03 1.30
H 2.57 -0.95 0.80

Product (Å), at -4.3 kcal/mol:
B 0.43 -0.78 -1.82
C -0.81 0.15 -1.37
C -0.16 1.31 -0.68
C -1.12 -0.58 2.36
O -0.53 2.46 -0.59
C 1.19 0.91 -0.08
O 1.34 -0.49 -0.42
H 0.29 -1.96 -1.84
H 1.12 -0.31 -2.69
H -1.47 0.51 -2.15
H -1.41 -0.37 -0.62
H -1.97 -1.23 2.16
H -0.88 -0.62 3.42
H -0.27 -0.93 1.78
H -1.37 0.44 2.08
H 1.98 1.50 -0.55
H 1.21 1.03 1.00
H 2.26 -0.72 -0.55

Changing bonds at start, saddle and product (Å; atoms numbered as listed): C3–C4 1.52, 1.94, 3.71; O5–H15 0.96, 1.34, 3.45; B1–O7 3.72, 3.52, 1.70; C4–H15 2.49, 1.35, 1.09